Loss of ketene, calculated (gas phase, no zero-point energy; products apart)

barrier, reaction energy in eV
- C#COC/C(=C/O)CO → C=C(C=O)CO.C=C=O: 1.30 ± 0.02, -1.30 ± 0.02
- C=C1[NH+]=C(C)C([O-])=NO1 → C=C=O.CC(=N)N=C=O: 1.62 ± 0.09, -2.31 ± 0.03
- CC(=O)OC#C[SiH2]ON → C=C=O.NO[SiH2]C=C=O: 1.70 ± 0.03, 0.04 ± 0.03
- C=C(O)C(O)/C(C)=C\C → C=C=O.CC/C(C)=C/O: 2.04 ± 0.02, 0.65 ± 0.02
- C=C(O)C(C)(C)C(=O)OC → C=C=O.COC(O)=C(C)C: 2.05 ± 0.02, 1.95 ± 0.02
- C=C(O)C1(C)N=CC(=O)S1 → C=C=O.CC1=NCC(=O)S1: 2.37 ± 0.03, 0.48 ± 0.03